Ring closure (ring of 5), calculated reaction energy (gas phase, electronic energies; closed-shell steps only)

(reaction energy; kJ/mol)
CC(C)SC#CNC#CO → CC(C)SC1=C=[NH+][C-]=C1O: 60 ± 9
CC(C(=O)CC=O)=S(C)(=O)[O-] → CC1(S(C)(=O)=O)O[CH-]CC1=O: 224 ± 3
O=NCCOP → [O-][N+]1=[PH2]OCC1: 83 ± 9
B/C(=C\O)OC(C)=C=C → [BH2-]=C1[O+]=C(C)C(=C)C1O: -32 ± 3
C=C(C#CN)C(N)N → C=C1[C-]=C(N)[NH2+]C1N: 124 ± 2
C#CN(C)C=C=CC → C/C=C1\C=[C-][N+](C)=C1: -56 ± 2